[R]C1CS1 with bromide: calculated barriers against R (gas phase, no zero-point energy; relative to the pair in contact; products in contact; lowest routes found; machine-learned potential, ±0.6 kcal/mol)

R = amino: NC1CS1.[Br-] → C=CN.[S-]Br

barrier, reaction energy (kcal/mol)
isopropyl: 26, +20
fluoromethyl: 28, +23
propargyl: 30, +26
4-aminophenyl: 32, +22
isopropenyl: 32, +29
dihydroxyboryl: 33, +25
amino: 33, +20
carbamoyl: 37, +23
hydroxy: 39, +22